Calculated start, saddle point and product (electronic energies, gas phase; machine-learned potential, ±0.9 kcal/mol)

CC(=O)COC(=O)CC(=O)N=[N+]=[N-] → CC(=O)COC(=O)CN=C=O.N#N (loss of nitrogen)

Reactant (Å):
C -1.708 -0.648 1.027
C -0.452 -0.571 0.196
O -0.394 -0.243 -0.957
O 0.617 -0.924 0.933
C 1.858 -0.701 0.286
C -2.920 -0.596 0.138
O -3.467 -1.569 -0.315
N -3.330 0.737 -0.104
N -4.280 0.789 -0.920
N -5.123 0.936 -1.644
C 2.189 0.781 0.216
C 3.424 1.127 -0.567
O 1.487 1.604 0.751
H -1.692 0.194 1.717
H -1.713 -1.576 1.592
H 2.610 -1.210 0.887
H 1.857 -1.123 -0.719
H 3.184 1.069 -1.629
H 3.739 2.136 -0.327
H 4.229 0.419 -0.372

Transition state (Å), 28.7 kcal/mol above it:
C -1.679 -0.379 1.012
C -0.411 -0.400 0.201
O -0.294 -0.005 -0.925
O 0.601 -0.896 0.937
C 1.868 -0.754 0.316
C -2.897 -0.562 0.028
O -3.129 -1.589 -0.569
N -3.385 0.639 0.167
N -4.805 0.558 -0.992
N -5.661 0.809 -1.632
C 2.298 0.705 0.256
C 3.514 0.980 -0.582
O 1.686 1.561 0.845
H -1.688 0.548 1.584
H -1.741 -1.216 1.703
H 2.571 -1.310 0.934
H 1.860 -1.178 -0.688
H 3.240 0.876 -1.633
H 3.866 1.989 -0.398
H 4.304 0.258 -0.375

Product (Å), at -55.2 kcal/mol:
C -1.455 -0.448 1.377
C -0.221 -0.561 0.514
O -0.222 -0.619 -0.685
O 0.883 -0.586 1.277
C 2.091 -0.482 0.542
C -2.891 -0.682 -0.549
O -3.289 -0.772 -1.641
N -2.667 -0.606 0.638
N -6.136 0.311 -0.626
N -6.681 0.371 -1.575
C 2.286 0.925 0.000
C 3.471 1.106 -0.907
O 1.522 1.814 0.282
H -1.426 0.533 1.853
H -1.402 -1.190 2.171
H 2.893 -0.716 1.239
H 2.110 -1.197 -0.281
H 3.188 0.770 -1.906
H 3.743 2.155 -0.951
H 4.319 0.505 -0.583

Bond lengths, start to saddle to product (Å; atoms in order): C1–C6 1.50, 1.58, 2.41; N8–N9 1.25, 1.84, 3.80; C1–N8 2.41, 2.16, 1.43